[1,5] hydrogen shift, calculated (gas phase, no zero-point energy; closed-shell steps only; from a machine-learned potential)

(barrier, reaction energy; kJ/mol)
CCO/C(O)=N/C(=N/C)ON → CCOC(=O)/N=C(\NC)ON: 26 ± 3, -28 ± 3
NC/C=C(\C=C=C=S)C(=O)O → N/C=C/C(=C\C=C=S)C(=O)O: 90 ± 3, -77 ± 3
C=CN(CS)C(S)OCC → C/C=[N+](\C[S-])C(S)OCC: 109 ± 3, 73 ± 3
NC/C=C(\C=C=C=S)C(=O)O → N/C=C\C(=C/C=C=S)C(=O)O: 113 ± 4, -77 ± 3
C=C(ON)/C(Cl)=C\N → C/C(ON)=C(/Cl)C=N: 125 ± 2, 1 ± 2
C[C@@H]1OC(=C=S)[C@H]1SC=S → C[C@@H]1O/C(=C\[S-])[C@H]1[S+]=C=S: 150 ± 9, 89 ± 9
C=CN(CS)C(S)OCC → C/C=[N+](\CS)C([S-])OCC: 172 ± 3, 52 ± 3
C/C=C\C1=C(C)N=CCC1 → C=C/C=C1/CCC=NC1C: 173 ± 3, 12 ± 3
CO/C(=C/F)C1=C(C)C1 → C=C1C/C1=C(/CF)OC: 193 ± 3, -19 ± 3
C=CC(S)=C=CC → CC#C/C(S)=C\C: 195 ± 2, -15 ± 2
C/N=C(\C=N)NCN → C=N/C(=C\N)NCN: 202 ± 2, 43 ± 2
C=C=C(S)C(=O)O → C#CC(S)=C(O)O: 225 ± 2, 89 ± 2
C=C=C(C)C(=O)OCC → C#C/C(C)=C(\O)OCC: 225 ± 2, 96 ± 2
FC1=NCCC(F)=C1F → FC1=CCNC(F)=C1F: 232 ± 3, 48 ± 3
CC1=C(N)N2CC2=C1 → CC1=CC2=CN2C1N: 250 ± 2, 152 ± 2
[SiH3]c1cccs1 → [SiH2]=C1C=CCS1: 335 ± 2, 150 ± 2
CC(=O)Nc1ccc(S)s1 → CC(=O)NC1C=CC(=S)S1: 338 ± 3, 13 ± 3
NCc1ccc(O)s1 → N/C=C1/C=CC(O)S1: 353 ± 2, 19 ± 2
Oc1ccc(CCl)s1 → OC1C=C/C(=C/Cl)S1: 376 ± 2, 45 ± 2
Nc1ccc(O)s1 → N=C1C=CC(O)S1: 381 ± 2, 15 ± 2
FC(F)c1ccc(-c2cccs2)s1 → FC(F)=C1C=CC(c2cccs2)S1: 396 ± 4, 105 ± 4
Oc1ccc(OC(F)(F)F)s1 → O=C1C=CC(OC(F)(F)F)S1: 399 ± 3, -39 ± 3
Nc1ccc(Cl)s1 → N=C1C=CC(Cl)S1: 404 ± 2, 17 ± 2
Cc1ccc(-c2cccs2)cc1 → C=C1C=CC(c2cccs2)C=C1: 415 ± 4, 133 ± 4
Oc1ccc(CCl)s1 → O=C1C=CC(CCl)S1: 429 ± 2, -28 ± 2